Computed reactions and their energies (gas phase, electronic energies; products apart; closed-shell steps only)

C#CO[C]C1=C(Cl)C1
  ClC12C=C=[O+][C-]=C1C2   energy change -5 ± 2 kcal/mol  (ring closure (ring of 6))

---

CCC=C=C(C=O)NC
  CCC#C/C(=C\O)NC   energy change 10 ± 1 kcal/mol  ([1,5] hydrogen shift)
  CC/C=C/C(C=O)=N/C   energy change -8 ± 1 kcal/mol  ([1,3] hydrogen shift)
  CC/C=C\C(C=O)=N\C   energy change -5 ± 1 kcal/mol  ([1,3] hydrogen shift)
  CN/C(=C/O)C1=CC1C   energy change 29 ± 1 kcal/mol
  C/C=C/C=C(\C=O)NC   energy change -12 ± 1 kcal/mol  ([1,3] hydrogen shift)
  C/C=C\C#CNC.C=O   energy change 37 ± 1 kcal/mol  (loss of formaldehyde)

---

C=C1C[C@@H](F)C[C@@H]1CCC
  C=CC.CC1=CCC(F)C1   energy change 21 ± 1 kcal/mol  (loss of propene)
  C=C(F)C/C(C)=C/CCC   energy change 15 ± 1 kcal/mol